Loss of nitrogen, calculated barrier and reaction energy (electronic energies, gas phase; products apart; ±3 kJ/mol)

(barrier, reaction energy; kJ/mol)
[N-]=[N+]=CC(=O)CCF | N#N.O=C=CCCF | 141 | -142
C=CCCC(=O)C=[N+]=[N-] | C=CCCC=C=O.N#N | 142 | -139
[N-]=[N+]=CC(=O)CC(F)F | N#N.O=C=CCC(F)F | 143 | -142
CSCC(=O)C=[N+]=[N-] | CSCC=C=O.N#N | 144 | -140
[N-]=[N+]=CC(=O)CCC(=O)O | N#N.O=C=CCCC(=O)O | 149 | -136
C=CCCC(=O)C=[N+]=[N-] | N#N.O=C1CC[C@@H]2C[C@H]12 | 171 | -220